Isomers by computed energy, kJ/mol (gas phase, electronic energies; best shapes found)

C=C(C)CC(=N)F < C=C(N)CC(=C)F < C=C1CC(N)(F)C1
0, 41 ± 2, 49 ± 2

---

C1=CC2=C(C1)CS2 < C1=C2CCC=C2S1 < C#CCCC=C=S < S=CC1=C=CCC1 < [C]1SC2=CCCC12
0, 17 ± 2, 95 ± 2, 176 ± 9, 207 ± 2

---

CSC1=NCC(F)C(C#N)=C1 < CSC1=CC(C#N)=C(F)CN1 < CSC1=C[C@H](C#N)[C@@H](F)C=N1 < CSC1=C[C@H](C#N)[C@H](F)C=N1 < CSC1=[NH+][CH-]C(F)C(C#N)=C1 < C=N/C(=C\C(C#N)=C\F)SC
0, 25 ± 3, 42 ± 3, 43 ± 3, 46 ± 3, 123 ± 3

---

C=C1CC(=O)CC1=C < O=C1CC2=C(CC2)C1 < C=C=C1COC(=C)C1 < C=C1[C@H]2C(=O)C[C@@]12C
0, 72 ± 1, 139 ± 1, 142 ± 1

---

O=CSCS < OC1SCS1 < S=COCS
0, 35 ± 2, 44 ± 1

---

CCC1(C)CN[SiH2]CC1=O < CCC(C)CN[SiH2]C=C=O < CC/C(C)=C/N[SiH2]CC=O < C=N[SiH2]CC(=O)C(C)CC < C=N[SiH2]C/C(O)=C(/C)CC
0, 63 ± 3, 78 ± 3, 87 ± 3, 128 ± 3

---

C[C@]1(S)CN=CC[C@H]1F < C=C(F)C1(C)CNCS1 < C=NC[C@]1(C)S[C@]1(C)F < C=NCC/C(F)=C(/C)S < C=NCC/C(F)=C(\C)S < C=NCC(C)(S)C(=C)F
0, 38 ± 3, 76 ± 3, 91 ± 3, 94 ± 3, 100 ± 3

---

SC1CCCCC1 < CCCCC(C)=S < C=C(S)CCCC
0, 65 ± 2, 83 ± 2

---

C/N=C1\N[SiH](C)CP=C1O < C/N=C1\N[SiH](C)CPC1=O < C/N=C(/C=O)N[SiH](C)C=P < C/N=C1\N2[Si@H](C)CP[C@@]12O < CNC1=[NH+][SiH](C)C=[PH]=C1[O-]
0, 29 ± 3, 98 ± 3, 151 ± 3, 153 ± 3

---

N[C@]12CCC[C@H](CS1)C2 < N=C1CCCC(CS)C1 < NC1=CC(CS)CCC1 < C=CCC(N)/C=C/CS
0, 54 ± 3, 62 ± 3, 185 ± 3